Computed barriers and reaction energies (electronic energies, gas phase; reactants and products apart; from a machine-learned potential, ±0.6 kcal/mol)

CC[N:3]1C=C(O)[NH:4]1.CN=[C:1]=C(S)[OH:2]>>C/N=[CH:1]\C(S)=[O:2].CC[NH+:3]1C=C(O)[N-:4]1
broken O2–H5, N4–H6; formed C1–H6, H5–N3
activation energy 10.6 kcal/mol   ΔE = -11.1 kcal/mol

* * *

CC[C@H]1[CH2:1][C@@:2]1(O)[NH:3]C>>CCC([CH3:1])/[C:2](O)=[N:3]/C
broken C1–C2, N3–H4; formed C1–H4
activation energy 52.3 kcal/mol   ΔE = -22.5 kcal/mol

CC[C@H:1]1C[C@@:2]1(O)[NH:3]C>>CC[CH2:1]C/[C:2](O)=[N:3]/C
broken C1–C2, N3–H4; formed C1–H4
activation energy 60.8 kcal/mol   ΔE = -21.5 kcal/mol

* * *

C/[O+:2]=C(\COC(F)(F)F)[OH:1]>>C[OH+:2]C(COC(F)(F)F)=[O:1]
broken O1–H3; formed O2–H3
activation energy 48.5 kcal/mol   ΔE = 13.3 kcal/mol